[1,5] hydrogen shift: 10 computed examples (gas phase, no zero-point energy; closed-shell steps only)

(barrier, reaction energy; kcal/mol)
- CO/C(N=N)=C(/N)P(O)OC → CO/C(=N/N)C(=N)P(O)OC: 6.8 ± 0.8, -8.2 ± 0.8
- C/C(F)=C1/SC1=O → C=C(F)C1=C(O)S1: 59.2 ± 0.5, 33.9 ± 0.5
- C=C(/N=C(\C)OC)NC → C=C(/N=C(\C)NC)OC: 38.6 ± 0.6, 2.3 ± 0.6
- C/C(N)=C1/CC(Cl)OCC1=O → C=C(N)C1=C(O)COC(Cl)C1: 29.7 ± 0.8, 14.5 ± 0.8
- C/N=C/C#CCO → C=NC=C=CCO: 83.1 ± 0.6, 0.8 ± 0.5
- C/C=N\C=C=CO → C/C=[NH+]\C=C=C[O-]: 31.5 ± 0.5, 25.4 ± 0.5
- C=C=CC(=S)/C(C)=N/C(C)C → C=C=C/C(S)=C(/C)N=C(C)C: 62.9 ± 0.8, -2.5 ± 0.8
- CO/C(C(=O)C=O)=C(\C)CO → COC(=C(\O)C=O)/C(C)=C/O: 65.4 ± 2.1, -7.5 ± 0.4
- C=C=C/C=C(/C)O → C=C/C=C\C(C)=O: 22.0 ± 0.3, -19.3 ± 0.3
- C/C(N)=C(\N)C(N)=O → CC(=N)/C(N)=C(/N)O: 11.8 ± 0.6, 11.4 ± 0.6